Calculated relative energies of isomers, eV (gas phase, electronic energies; best shapes found)

| isomer | energy |
|---|---|
| CC1(S)CCOC1=N | 0.00 |
| N=C1OCCC1CS | 0.09 ± 0.02 |
| C[C@]12CCO[C@@]1(N)S2 | 0.35 ± 0.02 |
| C=CC(C)(S)C(=N)O | 0.51 ± 0.02 |
| CCOC(=N)C(C)=S | 0.60 ± 0.02 |
| CC(S)(C=N)CC=O | 0.63 ± 0.03 |
| CC1(CCO)SC1=N | 0.94 ± 0.02 |
| CC(S)CCOC#N | 0.97 ± 0.02 |

---

| isomer | energy |
|---|---|
| NC1(N=O)OCCP1O | 0.00 |
| N/C(=N/O)OC/C=P\O | 0.01 ± 0.03 |
| C=CP(O)C(N)(O)N=O | 0.44 ± 0.03 |
| N=C(N=O)P(O)CCO | 0.47 ± 0.03 |
| N=C(N=O)OCCPO | 0.65 ± 0.03 |
| CCOC(N)(N=O)P=O | 0.76 ± 0.03 |

---

| isomer | energy |
|---|---|
| O=C1O[C@H]2CC[C@@]12Br | 0.00 |
| O=C1CC[C@@H]2O[C@]12Br | 0.03 ± 0.02 |
| O=C=C(Br)CCC=O | 0.22 ± 0.02 |

---

| isomer | energy |
|---|---|
| O=C1C=CCC(F)=N1 | 0.00 |
| C=C/C=C(/F)N=C=O | 0.61 ± 0.02 |
| O=C=NC1(F)C=CC1 | 1.06 ± 0.02 |
| O=C=NC1C=C(F)C1 | 1.14 ± 0.02 |
| N#COC1C=C(F)C1 | 2.20 ± 0.02 |

---

| isomer | energy |
|---|---|
| C=C/C=C(\C)SC(C)C | 0.00 |
| C=CC[C@]1(C)C[C@@H](C)S1 | 0.02 ± 0.03 |
| C=C(/C=C\C)SC(C)C | 0.15 ± 0.03 |
| C=C(SC(C)C)C1CC1 | 0.46 ± 0.03 |
| CC(C)SC1(C)C=CC1 | 0.55 ± 0.03 |

---

| isomer | energy |
|---|---|
| C[C@H]1OCO[C@H](C)C1[C@H](C)O | 0.00 |
| C/C=C(/[C@@H](C)OCO)[C@H](C)O | 0.42 ± 0.02 |
| CC[C@@]1([C@@H](C)OCO)O[C@H]1C | 0.79 ± 0.02 |
| CC[C@]1([C@@H](C)OCO)C[C@@H]1O | 0.88 ± 0.02 |

---

| isomer | energy |
|---|---|
| CC1NCC(=N)C1=O | 0.00 |
| C/C=N/CC(N)=C=O | 0.97 ± 0.02 |
| C[C@H]1C(=O)[C@]2(N)CN12 | 1.07 ± 0.02 |

---

| isomer | energy |
|---|---|
| C=CC#CN=N | 0.00 |
| C=C=C=C=NN | 0.21 ± 0.02 |
| C1=C=NNCC=1 | 1.46 ± 0.02 |

---

| isomer | energy |
|---|---|
| CCC/C(NC)=C1/C=NO1 | 0.00 |
| CCCC(=C=C=NO)NC | 0.44 ± 0.03 |
| CCCC(=C=CN=O)NC | 0.69 ± 0.03 |

---

| isomer | energy |
|---|---|
| C/[O+]=C1/CCCO1 | 0.00 |
| C/C=C/C(O)=[O+]/C | 0.38 ± 0.01 |
| C=CC/C(O)=[O+]/C | 0.59 ± 0.01 |
| C/[O+]=C1/CC(C)O1 | 0.76 ± 0.01 |
| C=CCO/C=[O+]\C | 1.35 ± 0.01 |
| C=C[OH+]C(=C)OC | 2.96 ± 0.01 |